Calculated relative energies of isomers, kcal/mol (electronic energies, gas phase; best shapes found; machine-learned potential, ±0.6 kcal/mol)

| isomer | energy |
|---|---|
| O=C1C=CCC1C=C=S | 0.0 |
| OC1C=CC=C1C=C=S | 13.5 |
| OC1C=CCC1=C=C=S | 25.3 |
| C=CCC(=C=C=S)C=O | 33.1 |

---

| isomer | energy |
|---|---|
| C[C@]1(N)C[C@@](F)(Cl)CN1 | 0.0 |
| C[C@@]1(N)NC[C@H](F)[C@@H]1Cl | 3.3 |
| CC(=N)CC(F)(Cl)CN | 8.3 |